Calculated reactions, lowest barriers found (gas phase, no zero-point energy; products apart, ions in contact; machine-learned potential)

# C[C@@H]1CNC[C@H]1Cl
1. CC1=CCNC1.Cl; barrier 53 ± 1 kcal/mol   reaction energy 18 ± 1 kcal/mol  (loss of hydrogen chloride)
2. CC1C=CNC1.Cl; barrier 58 ± 1 kcal/mol   reaction energy 15 ± 1 kcal/mol  (loss of hydrogen chloride)
3. CC1C[NH2+]C[C-]1Cl; barrier 72 ± 1 kcal/mol   reaction energy 65 ± 1 kcal/mol  (hydrogen shift)
4. CC1=CC[NH2+]C1.[Cl-]; barrier 74 ± 1 kcal/mol   reaction energy 4 ± 1 kcal/mol  (loss of chloride)
5. CC1=CNCC1Cl.[H][H]; barrier 104 ± 2 kcal/mol   reaction energy 29 ± 1 kcal/mol  (loss of hydrogen)
6. C=NCC(Cl)CC; barrier 109 ± 1 kcal/mol   reaction energy 12 ± 1 kcal/mol
# BC1=C(N)[C@@]12O[C@H]2C
1. CC1O[BH2-]C2=C1C2=[NH2+]; barrier 25 ± 1 kcal/mol   reaction energy -19 ± 1 kcal/mol  ([1,3] shift of a group)
2. BC1=C(C(C)O)C1=N; barrier 26 ± 1 kcal/mol   reaction energy -9 ± 1 kcal/mol